Calculated reactions, lowest barriers found (electronic energies, gas phase; reactants and products apart; closed-shell steps only; machine-learned potential)

**CCS/C(F)=C\Cl**

| product | barrier (kJ/mol) | reaction energy (kJ/mol) |
|---|---|---|
| C=C.FC(=S)CCl | 191 ± 2 | +75 ± 2 |

* * *

**N#CC1=C(S)C1.O=C1CC2ON12**

| product | barrier (kJ/mol) | reaction energy (kJ/mol) |
|---|---|---|
| N#C[C@@]1([C@@]2(O)C[C@@H]3ON32)CC1=S | 114 ± 4 | -119 ± 4 |
| N#C[C@@]1([C@@]2(O)C[C@H]3ON32)C=C1S | 114 ± 4 | -65 ± 4 |
| N#C[C@@]1(O[C@@H]2CC(=O)N2)C=C1S | 148 ± 9 | -307 ± 4 |
| N#C[C@@]1(O[C@H]2C[C@@H]3ON32)CC1=S | 188 ± 4 | -37 ± 4 |
| S[C@@]12CC1=C=N[C@@]1(C[C@@H]3ON31)O2 | 189 ± 4 | +102 ± 4 |
| N#C[C@@]1(O[C@H]2C[C@H]3ON23)CC1=S | 196 ± 4 | -31 ± 4 |
| N=C(OC1=CC2ON12)C1=C(S)C1 | 204 ± 4 | +70 ± 4 |

* * *

**CC1CC=C1N(C)N**

| product | barrier (kJ/mol) | reaction energy (kJ/mol) |
|---|---|---|
| C=C/C(=C/C)N(C)N | 150 ± 2 | -1 ± 2 |
| C=C/C(=C\C)N(C)N | 174 ± 2 | -10 ± 2 |
| C=NC1=CCC1C.N | 306 ± 2 | -26 ± 2 |

* * *

**CCN(C)CC(C)(C)Cl**

| product | barrier (kJ/mol) | reaction energy (kJ/mol) |
|---|---|---|
| CCN(C)CC(C)CCl | 286 ± 3 | +12 ± 3 |
| C=C.CNCC(C)(C)Cl | 297 ± 3 | +89 ± 3 |

* * *

**CC1CN2SC=C12**

| product | barrier (kJ/mol) | reaction energy (kJ/mol) |
|---|---|---|
| CC1CN=C1C=S | 54 ± 9 | -139 ± 2 |

* * *

**C=C(N)N(CCC)OC**

| product | barrier (kJ/mol) | reaction energy (kJ/mol) |
|---|---|---|
| C=O.CCC/N=C(/C)N | 127 ± 3 | -132 ± 3 |
| C=O.CCC/N=C(\C)N | 160 ± 3 | -126 ± 3 |
| CCCN(OC)C(C)=N | 242 ± 3 | -36 ± 3 |

* * *

**C=C(C)C(=C)C(C)OC#N**

| product | barrier (kJ/mol) | reaction energy (kJ/mol) |
|---|---|---|
| C=C(C)/C(=C\C)CN=C=O | 80 ± 3 | -94 ± 3 |
| C=C(C)/C(=C/C)CN=C=O | 85 ± 3 | -98 ± 3 |

* * *

**C[C@@H]1C[C@@]1(C#CCl)ON**

| product | barrier (kJ/mol) | reaction energy (kJ/mol) |
|---|---|---|
| C=CCC(=C=CCl)ON | 149 ± 3 | -48 ± 3 |
| CC1CC1=C=CCl.N=O | 219 ± 3 | +115 ± 3 |